Lowest calculated barriers found (electronic energies, gas phase; relative to the pair in contact; products in contact; closed-shell steps only; machine-learned potential)

product, barrier, reaction energy (kJ/mol)

# N#C/C=C\C1CCC1.[OH-]
N#C/C=[C-]\C1CCC1.O	26 ± 3	17 ± 3  (hydrogen transfer between molecules)
N#C[CH-]/C=C/C1CC1.O	229 ± 9	-49 ± 3
N#C[CH-]/C=C/CCCO	245 ± 3	-91 ± 3
C=CC([CH2-])/C=C\C#N.O	257 ± 3	74 ± 3

# C=CC/C=C/C#N.O=P([O-])(O)O
C=C=C.C=CC#N.O=P([O-])(O)O	408 ± 4	127 ± 4

# C=C[O-].CC(=O)/C=C\C#N
C=CO.CC(=O)/C=[C-]\C#N	45 ± 3	39 ± 3  (hydrogen transfer between molecules)
C=C([O-])/C=C\C#N.C=CO	48 ± 3	7 ± 3  (hydrogen transfer between molecules)
C=C([O-])/C=C\C#N.CC=O	74 ± 3	-18 ± 3  (hydrogen transfer between molecules)

# C=[OH+].N#C/C=C/Cl
[NH+]#C/C=C/C(O)Cl	226 ± 9	-148 ± 2

# C=[O+]C.N#C/C=C\C#N
COC[N+]#C/C=C\C#N	4 ± 3	-5 ± 3  (addition)
C=O.C[N+]#C/C=C\C#N	96 ± 3	-13 ± 3  (substitution at carbon)

# C=[NH2+].C[Si](C)(C)/C=C\C#N
C[Si](C)(C)/C=C\C#[N+]CN	14 ± 3	10 ± 3  (addition)

# C#C/C=C\C#N.C=C[O-]
N#C/C=C\[C-]=C/CC=O	49 ± 3	-69 ± 3  (addition)
CC=O.[CH-]=C=C=CC#N	84 ± 3	45 ± 3  (hydrogen transfer between molecules)
[CH-]=C(/C=C\C#N)OC=C	86 ± 3	41 ± 3  (addition)

# C=CC#N.C[O-]
CO.[CH-]=CC#N	31 ± 2	22 ± 2  (hydrogen transfer between molecules)
CC(C#N)C[O-]	68 ± 2	-109 ± 2  (addition)

# C[S-].N#C/C=C\c1ccc(C#N)cc1
CSC1C=C(C#N)C=C[C-]1/C=C\C#N	41 ± 4	27 ± 4  (addition)

# N#C/C=C/C1CO1.[N-]=[N+]=[N-]
N#C/C=C/C([O-])CN=[N+]=[N-]	69 ± 3	-14 ± 3
N#C[C@@H]1[N-]N=N[C@H]1[C@H]1CO1	80 ± 3	-5 ± 3  ([3+2] cycloaddition)
N#C/C=C/C(C[O-])N=[N+]=[N-]	82 ± 4	20 ± 3
C=C([O-])/C=C/C#N.[N-]=[N+]=N	232 ± 9	-48 ± 3

# CC#[O+].N#C/C=C/O
CC(=[OH+])N=C=C=CO	176 ± 2	73 ± 2  (addition)

# C=[NH2+].N#C/C=C\c1cccs1
NC[N+]#C/C=C\c1cccs1	13 ± 3	-4 ± 3  (addition)